Lowest calculated barriers found (electronic energies, gas phase; relative to separate molecules; from a machine-learned potential, ±4 kJ/mol)

Reactions of BN/C(C)=N/N.C1=NSN2CC=12

| product | barrier (kJ/mol) | reaction energy (kJ/mol) | kind |
|---|---|---|---|
| BN[C@@](C)(N=N)[C@]12C=NSN1C2 | -24 | -379 | addition |